Hydrogen transfer between molecules, calculated reaction energy and barrier (electronic energies, gas phase; relative to the pair in contact; products in contact)

reaction energy, barrier in kJ/mol
CS(=O)(=O)C1CO1.[OH-]>>CS(=O)([O-])=C1CO1.O  -25 ± 2  8 ± 2
C1CC1C1CO1.[CH2-]C#N>>CC#N.[CH-]1OC1C1CC1  90 ± 3  106 ± 3
C=C(C)C1CO1.[OH-]>>O.[CH-]=C(C)C1CO1  35 ± 1  39 ± 1
[CH2-]C#N.c1cc(C2CO2)ccn1>>CC#N.[c-]1cc(C2CO2)ccn1  96 ± 4  117 ± 4
CN(C)C1CO1.[NH4+]>>C[NH+](C)C1CO1.N  -37 ± 2  8 ± 2
[OH-].c1csc(C2CO2)c1>>O.[c-]1ccsc1C1CO1  7 ± 3  22 ± 3
[OH-].c1coc(C2CO2)c1>>O.[c-]1ccc(C2CO2)o1  14 ± 2  31 ± 2
Fc1ccc(C2CO2)cc1.[CH2-]C#N>>CC#N.Fc1ccc(C2[CH-]O2)cc1  78 ± 4  98 ± 4
ClCC1CO1.[OH-]>>ClC[C-]1CO1.O  37 ± 2  47 ± 2
CC(C)C1CO1.[OH-]>>CC(C)C1[CH-]O1.O  42 ± 1  44 ± 1